Calculated reactions, lowest barriers found (gas phase, no zero-point energy; reactants and products apart; closed-shell steps only)

Start: COC1BOCNC1
1. C=NCC(BO)OC; energy change 4.5 ± 0.6 kcal/mol, activation energy 44.8 ± 0.6 kcal/mol
2. BOCN/C=C\OC; energy change 19.9 ± 0.6 kcal/mol, activation energy 46.1 ± 0.6 kcal/mol
3. BOCN/C=C/OC; energy change 23.6 ± 0.6 kcal/mol, activation energy 51.7 ± 0.6 kcal/mol
4. B1COCCNCO1; energy change 2.8 ± 0.6 kcal/mol, activation energy 92.7 ± 0.6 kcal/mol
5. C=NCOBCOC; energy change 18.8 ± 0.6 kcal/mol, activation energy 107.6 ± 0.6 kcal/mol

---

Start: C[C@@H]1CC(=O)[C@H]([C@H](O)Cl)C1
1. C[C@@H]1CC(=O)[C@H](C=O)C1.Cl; energy change 14.6 ± 0.7 kcal/mol, activation energy 38.0 ± 0.7 kcal/mol
2. CC1CC(=O)/C(=C/O)C1.Cl; energy change 17.1 ± 0.7 kcal/mol, activation energy 46.3 ± 0.7 kcal/mol
3. C[C@H]1C[C@H]2[C@@H](Cl)O[C@@]2(O)C1; energy change 19.4 ± 0.7 kcal/mol, activation energy 57.9 ± 0.7 kcal/mol
4. C[C@@H]1CC(O)=C([C@H](O)Cl)C1; energy change 10.7 ± 0.7 kcal/mol, activation energy 65.1 ± 0.8 kcal/mol
5. C[C@@H]1CC(=O)[C@H](O)[C@H](Cl)C1; energy change 3.3 ± 0.7 kcal/mol, activation energy 71.8 ± 0.7 kcal/mol
6. C=CC[C@H](C(=C)O)[C@H](O)Cl; energy change 35.6 ± 0.7 kcal/mol, activation energy 75.4 ± 0.7 kcal/mol
7. C[C@@H]1C=C(O)[C@H]([C@H](O)Cl)C1; energy change 12.7 ± 0.7 kcal/mol, activation energy 79.4 ± 0.7 kcal/mol
8. CC(C)CC=C=O.O=CCl; energy change 38.2 ± 0.7 kcal/mol, activation energy 83.7 ± 0.7 kcal/mol

---

Start: CC[C@@H]1C[C@@]1([SiH3])Cl
1. CCC1=C([SiH3])C1.Cl; energy change 33.5 ± 0.5 kcal/mol, activation energy 68.3 ± 0.5 kcal/mol
2. CCC1C=C1[SiH3].Cl; energy change 37.3 ± 0.5 kcal/mol, activation energy 70.0 ± 0.5 kcal/mol
3. CCC(C)C(=[SiH2])Cl; energy change 12.3 ± 0.5 kcal/mol, activation energy 74.8 ± 2.1 kcal/mol
4. CCC1CC1=[SiH2].Cl; energy change 41.1 ± 0.5 kcal/mol, activation energy 78.1 ± 2.1 kcal/mol
5. CC[C@@H]1C[SiH2][C@H]1Cl; energy change -12.4 ± 0.5 kcal/mol, activation energy 78.4 ± 0.5 kcal/mol

---

Start: C1CC2=NNC(C1)S2
1. [S-]C1=N[NH+]=CCCC1; energy change -10.0 ± 0.6 kcal/mol, activation energy 19.5 ± 0.6 kcal/mol
2. SC1CCCC#[N+][N-]1; energy change 23.0 ± 0.6 kcal/mol, activation energy 53.8 ± 0.6 kcal/mol

---

Start: CCSCC=N.O=NPC=S
1. CCSC/C=N\P(C=S)NO; energy change -41.1 ± 2.1 kcal/mol, activation energy 27.1 ± 2.2 kcal/mol
2. CCS/C=C/NSCPN=O; energy change -13.2 ± 2.1 kcal/mol, activation energy 27.2 ± 2.1 kcal/mol
3. CCSC/C=N\SCPN=O; energy change -18.2 ± 2.1 kcal/mol, activation energy 31.2 ± 2.1 kcal/mol

---

Start: C/N=c1\oc(Cl)cs1.ClC1=CCC1
1. C=N[C@@]1([C@H]2CC[C@@H]2Cl)OC(Cl)=CS1; energy change -19.7 ± 0.9 kcal/mol, activation energy 35.8 ± 0.9 kcal/mol
2. C=NC1(C2(Cl)CCC2)OC(Cl)=CS1; energy change -19.0 ± 0.9 kcal/mol, activation energy 37.9 ± 0.9 kcal/mol

---

Start: C=C(OC)OC(C)(C)O
1. CC(C)=O.COC(C)=O; energy change -18.5 ± 0.4 kcal/mol, activation energy 22.6 ± 0.4 kcal/mol
2. C=C=O.CC(C)=O.CO; energy change 23.0 ± 0.4 kcal/mol, activation energy 35.0 ± 0.4 kcal/mol
3. C=C(C)O.COC(C)=O; energy change -7.5 ± 0.4 kcal/mol, activation energy 36.1 ± 0.4 kcal/mol
4. C=C(O)OC.CC(C)=O; energy change 7.6 ± 0.4 kcal/mol, activation energy 41.7 ± 0.4 kcal/mol
5. CCC(=O)OC(C)(C)O; energy change -38.7 ± 0.4 kcal/mol, activation energy 67.2 ± 0.4 kcal/mol
6. C=C(C)OC(=C)OC.O; energy change 22.2 ± 0.4 kcal/mol, activation energy 72.7 ± 0.4 kcal/mol

---

Start: CC[C@@]1(N)CO[C@H]2C=C21
1. CCC(=N)COC1C=C1; energy change -5.5 ± 0.7 kcal/mol, activation energy 58.0 ± 0.8 kcal/mol

---

Start: C=C=C1SCC1C
1. C=CCSC#CC; energy change 4.6 ± 0.5 kcal/mol, activation energy 54.2 ± 0.5 kcal/mol
2. C=C=C=S.C=CC; energy change 28.0 ± 0.5 kcal/mol, activation energy 63.2 ± 2.1 kcal/mol
3. C=C[C-]1[S+]=CC1C; energy change 25.0 ± 2.1 kcal/mol, activation energy 77.9 ± 0.5 kcal/mol

---

Start: N=C1CC(F)O1
1. C=C=N.O=CF; energy change 18.0 ± 0.4 kcal/mol, activation energy 48.0 ± 0.4 kcal/mol
2. C=CF.N=C=O; energy change 1.9 ± 0.4 kcal/mol, activation energy 55.8 ± 0.4 kcal/mol
3. F.N=C1C=CO1; energy change 31.4 ± 0.4 kcal/mol, activation energy 66.2 ± 0.4 kcal/mol
4. NC1=CC(F)O1; energy change 16.7 ± 0.4 kcal/mol, activation energy 94.9 ± 0.5 kcal/mol

---

Start: O=NC1(F)COP1Br
1. FC1=NOP(Br)OC1; energy change -45.9 ± 0.6 kcal/mol, activation energy 27.6 ± 0.6 kcal/mol
2. C=C(F)N=O.O=PBr; energy change -0.1 ± 0.6 kcal/mol, activation energy 37.5 ± 0.7 kcal/mol
3. FC1=NOC1.O=PBr; energy change 0.1 ± 0.6 kcal/mol, activation energy 49.1 ± 0.6 kcal/mol
4. FC1=P2(Br)OC12.N=O; energy change 35.8 ± 0.6 kcal/mol, activation energy 55.4 ± 0.6 kcal/mol

---

Start: CC[C@H]1C[C@@H](C)C1
1. C=CC.C=CCC; energy change 22.1 ± 0.3 kcal/mol, activation energy 68.5 ± 2.0 kcal/mol
2. C=CCC(C)CC; energy change -1.7 ± 0.3 kcal/mol, activation energy 97.1 ± 0.3 kcal/mol